Calculated relative energies of isomers, kJ/mol (gas phase, electronic energies; best shapes found; from a machine-learned potential, ±2 kJ/mol)

isomer,energy
C=CCN(C#N)C=O,0
C=CN(C#N)CC=O,56
N#CN1C[C@@H]2C[C@H]1O2,98
N=C=NCC1C=CO1,147
C1=NC[C@@H]2C[C@H](N=1)O2,165
N#CN1[C]CC(O)C1,166

---

isomer,energy
CCC(=O)/C(=C/N)OC(C)=N,0
CC/C(O)=C(\C=N)OC(C)=N,38
C=C(N)O/C(=C\N)C(=O)CC,44